Calculated reaction energies (gas phase, no zero-point energy; reactants and products apart; closed-shell steps only; from a machine-learned potential, ±0.5 kcal/mol)

C#N.N#CCC#N
- N#CC=C=NC=N: ΔE 13 kcal/mol  (addition)
- N#CC=C=N.[C-]#[NH+]: ΔE 34 kcal/mol
- C=NN=C=CC#N: ΔE 37 kcal/mol  (addition)
- [C-]#[N+]C(=N)CC#N: ΔE 7 kcal/mol  (addition)
- C=C=N/C=N\C#N: ΔE 19 kcal/mol
- N#CC1N=C1C=N: ΔE 28 kcal/mol

---

C#N.CC(C)C#N
- CC(C)=C=NC=N: ΔE 18 kcal/mol  (addition)
- [C-]#[N+]C(=N)C(C)C: ΔE 10 kcal/mol  (addition)
- C=NN=C=C(C)C: ΔE 42 kcal/mol  (addition)
- CC(C#N)CC=N: ΔE -8 kcal/mol  (addition)
- CC=C=N/C=N\C: ΔE 26 kcal/mol

---

C#N.C[Si](C)(C)C#N
- [C-]#[N+]/C=N\[Si](C)(C)C: ΔE 10 kcal/mol
- C[Si](C)(C#N)CC=N: ΔE -8 kcal/mol  (addition)

---

C#N.C#N
- C1=NN=C1: ΔE 62 kcal/mol  ([2+2] cycloaddition)
- [C-]#[N+]C=N: ΔE 9 kcal/mol  (addition)
- C=NC#N: ΔE -1 kcal/mol  (addition)

---

C#N.N#CC=O
- N=CN=C=C=O: ΔE 27 kcal/mol  (addition)
- C=NN=C=C=O: ΔE 48 kcal/mol  (addition)
- [C-]#[N+]C(=N)C=O: ΔE 5 kcal/mol  (addition)
- C1=COC=NN=1: ΔE 59 kcal/mol  ([4+2] cycloaddition)
- C=NC(=O)C#N: ΔE -12 kcal/mol  (addition)
- N#CN=C=CO: ΔE 18 kcal/mol  (addition)
- N#COC=C=N: ΔE 25 kcal/mol  (addition)

---

C#N.COCC#N
- COC=C=NC=N: ΔE 20 kcal/mol  (addition)
- C=NN=C=COC: ΔE 43 kcal/mol  (addition)
- [C-]#[N+]C(=N)COC: ΔE 7 kcal/mol  (addition)
- N=CN=C1COC1: ΔE 8 kcal/mol
- CO/C=N\CC#N: ΔE -14 kcal/mol
- C/N=C\OCC#N: ΔE -11 kcal/mol
- COC1=NC=NC1: ΔE -26 kcal/mol
- COC(C#N)C=N: ΔE -8 kcal/mol  (addition)

---

C#N.N#Cc1ccncc1
- N#CC1=C[C@@H]2N=C[C@H]1C=N2: ΔE 14 kcal/mol  ([4+2] cycloaddition)
- N#CC1=C[C@H]2C=N[C@@H]1C=N2: ΔE 15 kcal/mol  ([4+2] cycloaddition)
- N#CC1C=NC=CC1=C=N: ΔE 30 kcal/mol  (addition)

---

C#N.N#Cc1ccc(C(F)(F)F)cc1
- N#CC1=C[C@H]2C=N[C@@H]1C=C2C(F)(F)F: ΔE 21 kcal/mol  ([4+2] cycloaddition)
- N#CC1=C[C@H]2N=C[C@@H]1C=C2C(F)(F)F: ΔE 21 kcal/mol  ([4+2] cycloaddition)
- N#CC1=CCC(C(F)(F)F)=CC1C#N: ΔE 8 kcal/mol  (addition)
- N#C[C@@H]1C=C[C@](C#N)(C(F)(F)F)C=C1: ΔE 15 kcal/mol  (addition)
- N#CN=C=C1C=CC(C(F)(F)F)=CC1: ΔE 41 kcal/mol  (addition)
- N#CC1=CC(C=N)C(C(F)(F)F)=C=C1: ΔE 69 kcal/mol  (addition)
- N#CC1=C=CC(C(F)(F)F)=CC1C=N: ΔE 68 kcal/mol  (addition)

---

F.N#Cc1ccc(Cl)cc1
- N=C(F)c1ccc(Cl)cc1: ΔE -5 kcal/mol  (addition)
- N#CC1=CC=C(Cl)CC1F: ΔE 19 kcal/mol  (addition)
- N#CC1=CC=C(Cl)C(F)C1: ΔE 20 kcal/mol  (addition)
- N#CC1(F)C=CC(Cl)=CC1: ΔE 27 kcal/mol  (addition)
- N#C[C@@H]1C=C[C@](F)(Cl)C=C1: ΔE 25 kcal/mol  (addition)

---

F.N#CC1CCC1
- N=C(F)C1CCC1: ΔE -3 kcal/mol  (addition)
- CC(C#N)CCF: ΔE -17 kcal/mol
- CCC(C#N)CF: ΔE -15 kcal/mol
- F/N=C/C1CCC1: ΔE 45 kcal/mol  (addition)

---

F.N#CCN
- N=C(F)CN: ΔE -5 kcal/mol  (addition)
- N.N#CCF: ΔE 8 kcal/mol

---

F.N#Cc1ccccc1
- N=C(F)c1ccccc1: ΔE -5 kcal/mol  (addition)
- N#CC1=CC=CC(F)C1: ΔE 20 kcal/mol  (addition)
- N#CC1=CC=CCC1F: ΔE 21 kcal/mol  (addition)
- N#CC1=CC(F)CC=C1: ΔE 22 kcal/mol  (addition)
- N#CC1(F)C=CC=CC1: ΔE 27 kcal/mol  (addition)
- N#C[C@@H]1C=C[C@@H](F)C=C1: ΔE 27 kcal/mol  (addition)
- F/N=C/c1ccccc1: ΔE 43 kcal/mol  (addition)